Easiest reactions found, calculated (gas phase, electronic energies; reactants and products apart; closed-shell steps only)

C=C1SN1OC

| product | reaction energy (kcal/mol) | barrier (kcal/mol) | kind |
|---|---|---|---|
| CON1CC1=S | +1 ± 1 | 20 ± 1 | [1,3] shift of a group |
| CO/N=C1\CS1 | -17 ± 1 | 31 ± 2 | [1,3] shift of a group |
| C=O.CC1=NS1 | -26 ± 1 | 35 ± 1 | loss of formaldehyde |
| C=C=[N+]([S-])OC | +17 ± 1 | 37 ± 1 | ring opening |

CO[C@@]1(F)CN(C)C[C@H]1C

| product | reaction energy (kcal/mol) | barrier (kcal/mol) | kind |
|---|---|---|---|
| COC1=CN(C)CC1C.F | +17 ± 1 | 50 ± 1 | loss of hydrogen fluoride |
| CC1CN(C)C=C1F.CO | +26 ± 1 | 76 ± 1 | loss of methanol |
| CC1CN(C)CC1=O.CF | +9 ± 1 | 79 ± 1 | loss of fluoromethane |

C[C@@H]1C[C@]2(F)C[C@H]12

| product | reaction energy (kcal/mol) | barrier (kcal/mol) | kind |
|---|---|---|---|
| C=C(F)C/C=C\C | -15 ± 1 | 63 ± 2 |  |
| CC1C=C(F)CC1 | -31 ± 1 | 71 ± 1 |  |

CC(N)CN=O.CC1N=C1C#N

| product | reaction energy (kcal/mol) | barrier (kcal/mol) | kind |
|---|---|---|---|
| CC(N)C[NH+]([O-])C1(C)N=C1C#N | -9 ± 1 | 42 ± 2 | addition |

CCN1OC1=N.S=c1nc[nH]o1

| product | reaction energy (kcal/mol) | barrier (kcal/mol) | kind |
|---|---|---|---|
| CCN1OC1=N.Sc1ncno1 | -14 ± 1 | 3 ± 1 |  |

CCBCOCN

| product | reaction energy (kcal/mol) | barrier (kcal/mol) | kind |
|---|---|---|---|
| C=N.CCBCO | +21 ± 1 | 61 ± 1 |  |
| CCB(C)OCN | -54 ± 1 | 95 ± 1 |  |

C/C=C(\Cl)C(=O)SC

| product | reaction energy (kcal/mol) | barrier (kcal/mol) | kind |
|---|---|---|---|
| C=S.CCC(Cl)=C=O | +48 ± 1 | 63 ± 1 |  |
| C=C/C(Cl)=C(\O)SC | +20 ± 1 | 75 ± 1 | [1,5] hydrogen shift |
| C=CC(Cl)=C=O.CS | +43 ± 1 | 81 ± 1 | loss of methanethiol |
| C=C/C(Cl)=C(/O)SC | +17 ± 1 | 87 ± 1 | [1,5] hydrogen shift |
| CSC(=O)/C=C(/C)Cl | +1 ± 1 | 93 ± 1 |  |

CCNC(N)O.FCC1=CCO1

| product | reaction energy (kcal/mol) | barrier (kcal/mol) | kind |
|---|---|---|---|
| CCN[C@@H](O)N[C@@]1(CF)CCO1 | -29 ± 1 | 54 ± 1 | addition |
| CCN[C@@H](N)O[C@@H]1CO[C@H]1CF | -19 ± 1 | 64 ± 1 | addition |